Lowest calculated barriers found (gas phase, no zero-point energy; products apart; closed-shell steps only)

# CP(C)[C@@H]1C=C[C@@H](CCO)C=C1

| product | reaction energy (kcal/mol) | barrier (kcal/mol) |
|---|---|---|
| CP(C)[C@H]1C=C[C@@H]2CCO[C@@H]2C1 | -9.5 ± 0.8 | 57.6 ± 0.8 |
| CP(C)C1=C[C@H]2[C@H](CCO)[C@H]2C1 | 8.4 ± 0.8 | 66.4 ± 0.8 |
| CP(C)[C@H]1C=C[C@H]2C[C@@H]1[C@@H](O)C2 | -12.1 ± 0.8 | 106.5 ± 0.8 |
| CP(C)C1C=CC(CCO)=CC1 | -0.2 ± 0.8 | 112.1 ± 2.3 |


# OB(O)[C@@H]1C=C[C@H](B(O)O)C=C1

| product | reaction energy (kcal/mol) | barrier (kcal/mol) |
|---|---|---|
| OB(O)[C@@H]1C=CC=C[C@@H]1B(O)O | 2.9 ± 0.8 | 49.7 ± 0.9 |
| O=BO.OB(O)C1C=CC=CC1 | 27.9 ± 0.8 | 52.2 ± 0.8 |


# C[C@H]1CP(O)C[C@]1(O)S

| product | reaction energy (kcal/mol) | barrier (kcal/mol) |
|---|---|---|
| CC1CP(O)CC1=S.O | 10.8 ± 0.6 | 41.7 ± 0.6 |
| CC1CP(O)CC1=O.S | 8.1 ± 0.6 | 44.0 ± 0.7 |
| C[C@H]1CP=C[C@]1(O)S.O | 33.9 ± 0.6 | 61.3 ± 0.6 |
| CC1CP(O)C=C1S.O | 11.3 ± 0.6 | 62.1 ± 0.6 |
| C=C(S)C(C)CP(O)O | -2.4 ± 0.6 | 62.5 ± 0.7 |
| C[C@@H](CP=O)[C@@](C)(O)S | 17.5 ± 0.6 | 69.3 ± 0.6 |
| CC(C)C(O)(S)CP=O | 17.5 ± 0.6 | 69.4 ± 0.6 |
| CCCP(O)CC(O)=S | 4.0 ± 0.6 | 70.1 ± 0.6 |


# C=NC1=C(C)C(=C)ON1

| product | reaction energy (kcal/mol) | barrier (kcal/mol) |
|---|---|---|
| C=NC(=N)C1(C)CC1=O | -9.5 ± 0.6 | 30.7 ± 2.1 |
| C=c1o[nH]/c(=N/C)c1=C | 5.1 ± 0.6 | 38.7 ± 0.6 |
| C=Nc1noc(C)c1C | -27.3 ± 0.6 | 72.4 ± 0.7 |